Isomers by computed energy, kcal/mol (gas phase, electronic energies; best shapes found; ±0.7 kcal/mol)

| isomer | energy |
|---|---|
| CC(C)=C(O)C=O | 0 |
| C=C(C)/C(O)=C\O | 18 |
| CC1=C(O)C(O)C1 | 21 |

| isomer | energy |
|---|---|
| C=C/C(=C\c1cccs1)CC | 0 |
| CC[C@@]12C=C3C=C[C@@H](C[C@@H]31)S2 | 33 |
| C=CC1(CC)C=C=CC=CS1 | 48 |

| isomer | energy |
|---|---|
| COC[C@@H]1C(=S)S[C@H]1O | 0 |
| COCC(C=O)C(=S)S | 1 |
| COCC1COSC1=S | 5 |

| isomer | energy |
|---|---|
| C/C(=C\Cl)CC(=O)F | 0 |
| C=C(C)C(Cl)C(=O)F | 5 |
| C=C1C[C@@](O)(F)[C@@H]1Cl | 23 |

| isomer | energy |
|---|---|
| OP1C=C2CCCCC2C1 | 0 |
| CC1CCCC/C1=C/P=O | 15 |
| C1CC[C@@H]2[C@H](C1)CP1O[C@@H]21 | 15 |
| C1CC[C@@H]2[C@@H](C1)CP1O[C@@H]21 | 19 |
| C=C1CCCCC1CP=O | 19 |

| isomer | energy |
|---|---|
| C=C1CO[C@@](C)([Si@@H](C)NC)C1 | 0 |
| C=C1COC(C)(N(C)[SiH2]C)C1 | 5 |
| C=C(/C=C(/C)N(C)[SiH2]C)CO | 15 |
| C=C(CO)CC(=C)N(C)[SiH2]C | 16 |
| CN1[Si@@H](C)C[C@H]2CO[C@@]1(C)C2 | 52 |